Calculated relative energies of isomers, kcal/mol (electronic energies, gas phase; best shapes found; machine-learned potential, ±0.7 kcal/mol)

CC(=O)C(C)(C)N(C)C=O < COC1(C)OC=NC1(C)C < C=C(OC)C(C)(C)NC=O < C=C(OC)C(C)(C)/N=C\O < COC1(C)O[C]NC1(C)C
0.0, 10.8, 14.8, 28.6, 38.1